Calculated reaction energies (electronic energies, gas phase; reactants and products apart; ±0.7 kcal/mol)

BrCc1ccc[cH:1][cH:2]1.C[N+](=[CH2:3])[O-:4]>>CN1[CH2:3][C@@H:1]2C=CC=C(CBr)[C@@H:2]2[O:4]1
formed C1-C3, C2-O4
ΔE = +0.6 kcal/mol

C[N+](=[CH2:3])[O-:4].c1ccc([CH2:1][Br:2])cc1>>CN([CH2:3][Br:2])[O:4][CH2:1]c1ccccc1
broken C1-Br2; formed C1-O4, Br2-C3
ΔE = -10.6 kcal/mol

Br[CH2:1]c1ccccc1.C[N+](=[CH2:2])[O-:3]>>CN([CH2:2][CH:1](Br)c1ccccc1)[OH:3]
broken C1-H4; formed C1-C2, H4-O3
ΔE = -21.4 kcal/mol

---

BrC[C:1]#[N:2].[N+](#[CH:3])[O-:4]>>BrC[c:1]1[n:2][cH:3]n[o:4]1
formed C1-O4, N2-C3
ΔE = -55.1 kcal/mol

N#C[CH2:1]Br.[N+](#[CH:2])[O-:3]>>N#C[CH:1](Br)/[CH:2]=N\[OH:3]
broken C1-H4; formed C1-C2, H4-O3
ΔE = -31.0 kcal/mol

Br[CH2:1]C#[N:2].[N+](#[CH:3])[O-:4]>>Br[CH:1]=C=[NH:2].[N+](#[C-:3])[OH:4]
broken C1-H5, C3-H6; formed N2-H6, H5-O4
ΔE = +40.8 kcal/mol